Calculated barriers (electronic energies, gas phase; relative to separate molecules; closed-shell steps only; from a machine-learned potential)

C1CCN([CH3:4])C1.C[CH2:1][S:2]C(S)=[O:3]>>C[CH3:1].SC(=[S:2])[O:3][CH2:4]N1CCCC1
broken C1-S2, C4-H5; formed C1-H5, O3-C4
barrier 78.5 ± 0.8 kcal/mol

C1CCN([CH3:3])C1.CC[S:1][C:2](=O)S>>CC[SH:1].O=[C:2](S)[CH2:3]N1CCCC1
broken S1-C2, C3-H4; formed S1-H4, C2-C3
barrier 80.6 ± 0.8 kcal/mol

---

C=C1S[CH:2]=C(Cl)N[CH2:1]1>>C=C1S[CH2:2]C(Cl)=[NH+][CH-:1]1
broken C1-H3; formed C2-H3
barrier 48.0 ± 0.6 kcal/mol

C=C1C[NH:1]C(Cl)=C[S:2]1>>C=C1C[N:1]=C(Cl)[CH-][SH+:2]1
broken N1-H3; formed S2-H3
barrier 55.2 ± 0.6 kcal/mol

C=C1C[NH:1][C:2]([Cl:3])=CS1>>C=C1C[N:1]=[C:2]=CS1.[ClH:3]
broken N1-H4, C2-Cl3; formed Cl3-H4
barrier 56.2 ± 0.6 kcal/mol

C=[C:1]1[CH2:2][NH:3]C(Cl)=C[S:4]1>>C=[C:1]=[CH2:2].ClC(C=[S:4])=[NH:3]
broken C1-S4, C2-N3
barrier 64.5 ± 0.7 kcal/mol

C=[C:1]1C[NH:2]C(Cl)=C[S:3]1>>C=[CH:1]C/[N:2]=C(/Cl)C=[S:3]
broken C1-S3, N2-H4; formed C1-H4
barrier 74.3 ± 0.6 kcal/mol

ClC1=CSC(=[CH2:1])C[NH:2]1>>ClC1=[N:2]CC([CH3:1])=[S+][CH-]1
broken N2-H3; formed C1-H3
barrier 76.2 ± 0.6 kcal/mol

---

C/C(=C/N[O-:2])[S+]=O.F[C@@]12C[C@@H]1[BH:1]2>>C/C(=C/N[O:2][BH-:1]1C2CC21F)[S+]=O
formed B1-O2
barrier 14.9 ± 0.9 kcal/mol

---

N#CN1C(=S)N[NH:3]1.O=[C:1]1NC2S[N:2]21>>N#CN1C(=S)N[N-:3]1.O=[CH:1]NC1[S+]=[N:2]1
broken C1-N2, N3-H4; formed C1-H4
barrier 43.9 ± 2.2 kcal/mol

---

CC[C@H]1NCN(C)[NH:1][C@@]1(C)[SH:2]>>CC[C@H]1NCN(C)[NH2+:1][C@@]1(C)[S-:2]
broken S2-H3; formed N1-H3
barrier 35.2 ± 0.8 kcal/mol

CC[C@H]1NC[N:1]([CH3:2])[NH:3][C@@]1(C)S>>CC[C@@H](NC[N:1]=[CH2:2])[C@](C)(S)[NH2:3]
broken N1-N3, C2-H4; formed N3-H4
barrier 82.3 ± 0.8 kcal/mol

CC[C@H]1NCN(C)[NH:1][C@:2]1(S)[CH3:3]>>CCC1NCN(C)[N:1]=[C:2]1S.[CH4:3]
broken N1-H4, C2-C3; formed C3-H4
barrier 93.0 ± 2.1 kcal/mol

CC[C@H:1]1NCN(C)[NH:2][C@@:3]1(C)S>>CC[CH2:1]NCN(C)/[N:2]=[C:3](/C)S
broken C1-C3, N2-H4; formed C1-H4
barrier 118.1 ± 0.8 kcal/mol

---

C/[CH:1]=C/C=[C:2](/F)C#N>>C[C@@H:1]1C=C[C@:2]1(F)C#N
formed C1-C2
barrier 39.2 ± 0.6 kcal/mol

C/[CH:1]=C/C=C(/F)C#[N:2]>>C[CH:1]1C=CC(F)=C=[N:2]1
formed C1-N2
barrier 57.1 ± 2.1 kcal/mol

C/C=C/[CH:1]=[C:2](\C#N)[F:3]>>C/C=C/[C:1]#[C:2]C#N.[FH:3]
broken C1-H4, C2-F3; formed F3-H4
barrier 80.1 ± 0.6 kcal/mol

C/[CH:1]=C/[CH:2]=C(/F)C#[N:3]>>C[C:1]1=C[CH:2]1C(F)=C=[NH:3]
broken C1-H4; formed C1-C2, N3-H4
barrier 101.9 ± 2.1 kcal/mol